Calculated reactions and barriers (electronic energies, gas phase; reactants and products apart; closed-shell steps only; machine-learned potential)

NOC1=[CH:1][SiH2][CH2:2]C(O)=C1O → NOC1=C(O)C(O)=[CH:2][SiH2][CH2:1]1 ([1,5] hydrogen shift): broken C2–H3; formed C1–H3; barrier 1.90 ± 0.03 eV; ΔE = -0.09 ± 0.03 eV

NOC1=C[SiH2:1]C[C:2](O)=C1O → NOC1=C(O)[CH:2](O)C[SiH:1]=C1 ([1,5] hydrogen shift): broken Si1–H3; formed C2–H3; barrier 1.96 ± 0.03 eV; ΔE = 1.19 ± 0.03 eV

NOC1=C[SiH2:1]CC(O)=[C:2]1O → NOC1=C[SiH-:1]CC(=[OH+])[CH:2]1O (hydrogen shift): broken Si1–H3; formed C2–H3; barrier 2.57 ± 0.03 eV; ΔE = 1.75 ± 0.03 eV

NOC1=C[SiH2]CC([OH:1])=[C:2]1O → NOC1=C[SiH2]CC(=[O:1])[CH:2]1O (rearrangement): broken O1–H3; formed C2–H3; barrier 2.99 ± 0.03 eV; ΔE = -0.34 ± 0.03 eV

NOC1=[CH:1][SiH2]CC([OH:2])=C1O → NOC1=C(O)C(=[O:2])C[SiH2][CH2:1]1 ([1,5] hydrogen shift): broken O2–H3; formed C1–H3; barrier 3.08 ± 0.09 eV; ΔE = -0.46 ± 0.03 eV

OC1=C(O)[C:3]([O:2][NH2:1])=C[SiH2]C1 → OC1=C(O)[C:3]([NH2+:1][O-:2])=C[SiH2]C1 ([1,2] shift of a group): broken O2–C3; formed N1–C3; barrier 3.21 ± 0.09 eV; ΔE = 0.88 ± 0.03 eV

CC[NH:4]C(F)=[CH2:3].SC1([N:2]=[CH2:1])CS1 → CC/[N:4]=C(\F)[CH2:3][N:2](C1(S)CS1)[CH3:1] (addition): broken N4–H5; formed C1–H5, N2–C3; barrier 1.80 ± 0.04 eV; ΔE = -0.97 ± 0.04 eV

CC/[CH:1]=N/C=[O:2].ClCO[CH:4]=[S:3] → CC[C@@H:1]1N=C[O:2][C@@H:4](OCCl)[S:3]1 ([4+2] cycloaddition): formed C1–S3, O2–C4; barrier 0.80 ± 0.03 eV; ΔE = -0.88 ± 0.03 eV

CC/[CH:1]=N/[CH:2]=O.ClCO[CH:4]=[S:3] → CC[CH:1](N=[C:2]=O)[S:3][CH2:4]OCCl (addition): broken C2–H5; formed C1–S3, H5–C4; barrier 1.21 ± 0.03 eV; ΔE = -1.19 ± 0.03 eV

CC/[CH:1]=N/[CH:2]=O.ClCO[CH:4]=[S:3] → CC[C@H:1](N=[C:2]=O)[C@H:4](OCCl)[SH:3] (addition): broken C2–H5; formed C1–C4, H5–S3; barrier 1.37 ± 0.03 eV; ΔE = -1.46 ± 0.03 eV

CC/[CH:1]=N/C=[O:2].S=[CH:3]OCCl → CC[CH:1](/N=C\[OH:2])[C:3](=S)OCCl (addition): broken C3–H4; formed C1–C3, O2–H4; barrier 1.72 ± 0.04 eV; ΔE = -0.77 ± 0.03 eV

C=C1OCSN(CC)[C:1]1([OH:2])[Cl:3] → C=C1OCSN(CC)[C:1]1=[O:2].[ClH:3] (loss of hydrogen chloride): broken C1–Cl3, O2–H4; formed Cl3–H4; barrier 0.40 ± 0.03 eV; ΔE = -0.39 ± 0.03 eV

C=C1OCS[N:1]([CH2:2][CH3:3])C1(O)Cl → C=C1OCS[NH:1]C1(O)Cl.[CH2:2]=[CH2:3] (loss of ethylene): broken N1–C2, C3–H4; formed N1–H4; barrier 3.42 ± 0.03 eV; ΔE = 0.84 ± 0.03 eV

CCN1SC[O:3][C:2](=[CH2:1])C1(O)Cl → CCN(SC[OH:3])C(O)(Cl)[C:2]#[CH:1] (rearrangement): broken C1–H4, C2–O3; formed O3–H4; barrier 3.55 ± 0.03 eV; ΔE = 1.01 ± 0.03 eV